Isomers by computed energy, kcal/mol (gas phase, electronic energies; best shapes found; ±0.6 kcal/mol)

isomer,energy
CP(C)C1=NC(=N)CC1,0.0
CP(C)C(=N)CCC#N,4.9
CP(C)/C(N)=C\CC#N,9.2
CP(C)[C@@]1(N)C[C@H]1C#N,16.7
[C-]#[N+]C(C)C(=N)P(C)C,29.3
CP(C)C(=N)CC=C=N,32.9
CP(C)C(=N)CC1C=N1,50.7
C=C=NNC(=C)P(C)C,61.6

isomer,energy
CP(C)/C=C(\N)C(F)F,0.0
CP(C)CC(=N)C(F)F,0.9
CP(C)CC(N)=C(F)F,9.4

isomer,energy
CN1[C@@H]2CNCN1[C@@H]2CCl,0.0
C=NC[C@@H]1[C@@H](CCl)NN1C,5.4
C=NCC1[C-](CCl)N[NH+]1C,68.3

isomer,energy
COC(=O)C1=NCCC1,0.0
C=CCC(=N)C(=O)OC,14.2
COC(=O)C1=NC(C)C1,21.6